Lowest calculated barriers found (electronic energies, gas phase; products apart; closed-shell steps only; machine-learned potential)

{"reactant": "C=CC1(C(F)F)CS1", "reactions_kj_mol": [{"product": "C=C[C-]([S+]=C)C(F)F", "barrier": 188, "reaction_energy": 136, "error": 2, "type": "ring opening"}, {"product": "FC(F)C1=CCSC1", "barrier": 195, "reaction_energy": -68, "error": 9, "type": "[1,3] shift of a group"}, {"product": "C=CC(C=S)C(F)F", "barrier": 220, "reaction_energy": 22, "error": 2}, {"product": "C=CC(CS)=C(F)F", "barrier": 251, "reaction_energy": 22, "error": 9}, {"product": "C=CCC(=S)C(F)F", "barrier": 264, "reaction_energy": 18, "error": 9}]}


{"reactant": "CN=C=NC1(C)CC1", "reactions_kj_mol": [{"product": "C=C/C(C)=N\\C=N/C", "barrier": 248, "reaction_energy": -25, "error": 9}, {"product": "CC1=CC1.CNC#N", "barrier": 261, "reaction_energy": 165, "error": 2}, {"product": "C=C1CC1.CN=C=N", "barrier": 336, "reaction_energy": 132, "error": 2}]}